Isomers by computed energy, kcal/mol (electronic energies, gas phase; best shapes found; ±0.5 kcal/mol)

FC1=CCCBC1 < CC1BCC(F)=C1 < C=C(F)/C=C\BC < B/C=C(F)\C=C\C < B/C=C(F)\C=C/C < BC/C(F)=C\C=C
0.0, 5.9, 15.9, 20.2, 21.8, 24.5

---

C=C[C@H]1C[C@H](C)P(O)C1=C < C=C/C=C(\C)P(O)C(=C)C < C[C@]12C=CCC[C@]1(C)P2O
0.0, 10.8, 29.6

---

C[C@H]1C[C@H](CO[SiH3])O[C@@H]1C < C[C@H]1C[C@]([SiH3])(CO)O[C@@H]1C < C=C[C@@H](C)C[C@](O)([SiH3])CO
0.0, 24.2, 39.5

---

C=CNNC(C)=C=CF < C=C(C#CF)C(C)NN < C=CC(C)(C#CF)NN < C[C@H]1NN[C@]1(C)C#CF
0.0, 14.9, 18.1, 21.2

---

CC(C=O)CBr < C/C(=C/O)CBr < C=C(CO)CBr < C/C(=C/Br)CO < OC1(CBr)CC1 < OCC1(Br)CC1 < CC1(CBr)CO1
0.0, 6.0, 11.4, 11.8, 14.8, 18.0, 18.5

---

CC1ON=C1CBr < C/C=C(\CBr)N=O < C=C(N=O)C(C)Br
0.0, 2.0, 4.3